Calculated reaction energies (gas phase, electronic energies; relative to separate molecules; products apart, ions in contact; closed-shell steps only; from a machine-learned potential, ±0.7 kcal/mol)

reactant: C[C@H]1O[C@@](F)(Br)[CH2:1][N:2]1[NH2:3]
product: C[C@H]1O[C@@](F)(Br)[CH:1]=[N:2]1.[NH3:3]
bonds: broken C1-H4, N2-N3; formed N3-H4
reaction energy: -13 kcal/mol

reactant: [NH+]#CN([N+](=O)[O-])[CH2:1]C(O)=[O:2]
product: [NH+]#CN([N+](=O)[O-])[CH:1]=C(O)[OH:2]
bonds: broken C1-H3; formed O2-H3
reaction energy: 14 kcal/mol

reactant: [NH+]#CN([N+](=O)[O-])[CH2:1][C:2](=O)[OH:3]
product: O=[C:2]=[O:3].[NH+]#CN([N+](=O)[O-])[CH3:1]
bonds: broken C1-C2, O3-H4; formed C1-H4
reaction energy: -11 kcal/mol

reactant: FOCO[O:3][Cl:4].N=C[S:1][OH:2]
product: N=C[S:1](=[O:2])[O:3]OCOF.[ClH:4]
bonds: broken O2-H5, O3-Cl4; formed S1-O3, H5-Cl4
reaction energy: -34 kcal/mol